Computed reactions, easiest found (electronic energies, gas phase; relative to separate molecules; products in contact; from a machine-learned potential)

C=CCC1CO1.CNC

| product | barrier (kcal/mol) | reaction energy (kcal/mol) | kind |
|---|---|---|---|
| C[C@@H](C[C@H]1CO1)N(C)C | 44.2 ± 0.6 | -20.9 ± 0.6 | addition |
| C=CCC(O)CN(C)C | 44.5 ± 0.6 | -35.7 ± 0.6 |  |
| CN(C)CCCC1CO1 | 49.0 ± 0.6 | -21.0 ± 0.6 | addition |
| C=CCC(=C)[O-].C[NH2+]C | 54.6 ± 2.1 | -2.6 ± 0.6 |  |
| C=CCCOCN(C)C | 74.6 ± 0.7 | -25.9 ± 0.6 |  |
| C[C@@H](C[C@@H]1CO1)N(C)C | 82.4 ± 0.7 | -20.7 ± 0.6 | addition |